Calculated relative energies of isomers, kcal/mol (gas phase, no zero-point energy; best shapes found; from a machine-learned potential)

O=C1COCC(Br)N1 < NC(=O)CO/C=C\Br ≈ NC(=O)CO/C=C/Br < N=C1COCC(Br)O1 < N#CCOCC(O)Br ≈ NC1(Br)COC=CO1 < N=C(O)CO/C=C/Br < N=C(Br)COCC=O < COCC(Br)OC#N < N=C=COCC(O)Br
0, 13 ± 1, 13 ± 1, 21 ± 1, 23 ± 1, 23 ± 1, 26 ± 1, 31 ± 1, 45 ± 1, 52 ± 1

CN/C(C(C)=N)=C(/C)Br < C=C(N)/C(NC)=C(\C)Br ≈ C=C(Br)/C(NC)=C(\C)N < CNC1=C(Br)CC1(C)N
0, 4 ± 1, 4 ± 1, 9 ± 1

C#C/C=N/C(C)=C/S < C#C/C=N/C(C)C=S < C=C=CN1CC1C=S < C[C@@H]1[C@@H]2SC=C=CN12 < C=C=C[N-]C(C)C#[S+]
0, 3 ± 1, 18 ± 1, 20 ± 1, 53 ± 2

C=COC(=O)NC(C)C < CC(C)OC(=N)CC=O < C=COC(=N)OC(C)C
0, 12 ± 1, 24 ± 1

C=C=C(C=O)CCC(=C)C < C#CC(=C=O)CCC(C)C < C#CC1(C=O)CCC1(C)C < C#C/C(=C\O)CCC(=C)C < C#C/C(=C/O)CCC(=C)C < CC1(C)CCC2OC=C=C21
0, 6 ± 1, 7 ± 1, 8 ± 1, 9 ± 1, 25 ± 1

CC(=O)C1[BH-](Cl)[S+]1C < C[S+]1[BH2-]C1C(=O)CCl < C[S+]1[BH2-]C1/C(O)=C\Cl < C[S+]1[BH2-]/C1=C(/O)CCl ≈ CS[BH2-]C(C#[O+])CCl ≈ C[S+]1[BH2-]/C1=C(\O)CCl < C=[S+][BH2-]/C=C(\O)CCl
0, 34 ± 1, 44 ± 1, 48 ± 1, 48 ± 1, 48 ± 1, 55 ± 1

CC(C)(S)C=N < CC(C)/C=N/S < CC(C)=CNS < C=C(C)CNS
0, 10 ± 1, 15 ± 1, 18 ± 1

O=CC1=CC=[O+]C[BH-]1Cl < OC=C=C=COCBCl < OC(Cl)C1=C=COCB1 < O[C@@H](Cl)[C@@H]1B2COC=C21
0, 33 ± 1, 55 ± 1, 61 ± 1

NC1NN=CCC1=S < N=CC(=S)C/C=N\N < N[C@@H]1N2N=CC[C@]12S < N=CC(=S)CCN=N
0, 14 ± 1, 18 ± 1, 19 ± 1

C=C(F)C(=C)BC < CBC1=C(F)CC1 < CB1C/C1=C(/C)F
0, 5 ± 1, 13 ± 1